Computed barriers for different R in [R]C1C2CC12 (electronic energies, gas phase; lowest routes found; machine-learned potential)

R = chloro: Cl[C@@H]1[C@@H]2C[C@H]12 → C=C/C=C/Cl

barrier, kJ/mol
C=C[C@@H]1[C@@H]2C[C@H]12 → C=C/C=C/C=C: 144 ± 1
C[Si](C)(C)[C@H]1[C@H]2C[C@H]21 → C=C/C=C/[Si](C)(C)C: 172 ± 2
Nc1ccc([C@H]2[C@H]3C[C@H]32)cc1 → C=C/C=C/c1ccc(N)cc1: 176 ± 3
Br[C@@H]1[C@@H]2C[C@H]12 → C=C/C=C/Br: 181 ± 2
FC(F)(F)[C@H]1[C@H]2C[C@H]21 → C=C/C=C/C(F)(F)F: 182 ± 2
Cl[C@@H]1[C@@H]2C[C@H]12 → C=C/C=C/Cl: 182 ± 2